Easiest reactions found, calculated (gas phase, electronic energies; relative to separate molecules; products apart, ions in contact; closed-shell steps only; machine-learned potential)

{
  "reactant": "C=C[C@@]1(C)C[C@@H](Cl)[C@H]1C",
  "reactions_kcal_mol": [
    {
      "product": "C=CC(Cl)C/C(C)=C/C",
      "reaction_energy": -2,
      "barrier": 50,
      "error": 1
    }
  ]
}

* * *

{
  "reactant": "CC[C@@H](C)[C@@](C)(CC)N=N",
  "reactions_kcal_mol": [
    {
      "product": "C/C=C/C.CC/C(C)=N/N",
      "reaction_energy": 13,
      "barrier": 47,
      "error": 1
    },
    {
      "product": "CC[C@@]1(C)NNCC[C@H]1C",
      "reaction_energy": -10,
      "barrier": 61,
      "error": 2
    }
  ]
}

* * *

{
  "reactant": "C/C=C(/CC)SS",
  "reactions_kcal_mol": [
    {
      "product": "C=CC(=S)CC.S",
      "reaction_energy": 21,
      "barrier": 53,
      "error": 1,
      "type": "loss of hydrogen sulfide"
    },
    {
      "product": "CCC1C(C)S1=S",
      "reaction_energy": 10,
      "barrier": 58,
      "error": 2
    }
  ]
}

* * *

{
  "reactant": "NC1=C(P)N(N)PN=C1F",
  "reactions_kcal_mol": [
    {
      "product": "NC1=C(F)N=PN(N)C1P",
      "reaction_energy": -1,
      "barrier": 38,
      "error": 1,
      "type": "[1,5] hydrogen shift"
    },
    {
      "product": "N/N=C(P)\\C(N)=C(\\F)N=P",
      "reaction_energy": 24,
      "barrier": 41,
      "error": 1,
      "type": "ring opening"
    },
    {
      "product": "N.Nc1c(F)npnc1P",
      "reaction_energy": -34,
      "barrier": 42,
      "error": 1,
      "type": "loss of ammonia"
    },
    {
      "product": "NN1PN=C(F)[C@@]2(N)P[C@@H]12",
      "reaction_energy": 8,
      "barrier": 49,
      "error": 1
    }
  ]
}

* * *

{
  "reactant": "CC(N)([SiH3])C(=N)/C=N/SC=O",
  "reactions_kcal_mol": [
    {
      "product": "CC(N)([SiH3])C(=N)C#N.OC=S",
      "reaction_energy": 3,
      "barrier": 50,
      "error": 1
    }
  ]
}

* * *

{
  "reactant": "COC(SC)C(C)(C)C",
  "reactions_kcal_mol": [
    {
      "product": "CC(C)(C)C=S.COC",
      "reaction_energy": 24,
      "barrier": 75,
      "error": 1
    }
  ]
}

* * *

{
  "reactant": "BN(N)/C=N/C.OCSC(F)S",
  "reactions_kcal_mol": [
    {
      "product": "C/N=C/N(N)BOCSC(F)S.[H][H]",
      "reaction_energy": -20,
      "barrier": 32,
      "error": 1
    }
  ]
}

* * *

{
  "reactant": "C1C[SiH2]CO1.N=C([SiH3])CO",
  "reactions_kcal_mol": [
    {
      "product": "N=C([SiH3])CO[SiH]1CCOC1.[H][H]",
      "reaction_energy": -18,
      "barrier": 33,
      "error": 1
    },
    {
      "product": "OC/C([SiH3])=N/[SiH]1CCOC1.[H][H]",
      "reaction_energy": -6,
      "barrier": 61,
      "error": 1
    },
    {
      "product": "CC[SiH2]CO[SiH2]C(=N)CO",
      "reaction_energy": -46,
      "barrier": 61,
      "error": 1
    },
    {
      "product": "N[C@@]([SiH3])(CO)[C@@H]1C[SiH2]CO1",
      "reaction_energy": -20,
      "barrier": 81,
      "error": 1,
      "type": "addition"
    }
  ]
}

* * *

{
  "reactant": "CN1NC1N",
  "reactions_kcal_mol": [
    {
      "product": "C[N-]NC=[NH2+]",
      "reaction_energy": 7,
      "barrier": 36,
      "error": 1,
      "type": "ring opening"
    },
    {
      "product": "CNNC=N",
      "reaction_energy": -15,
      "barrier": 55,
      "error": 1
    },
    {
      "product": "C=NC(N)N",
      "reaction_energy": -29,
      "barrier": 57,
      "error": 1
    },
    {
      "product": "CN1C=N1.N",
      "reaction_energy": 33,
      "barrier": 60,
      "error": 1,
      "type": "loss of ammonia"
    }
  ]
}

* * *

{
  "reactant": "C=NB1C[C@@H](C)[C@@H]1S",
  "reactions_kcal_mol": [
    {
      "product": "CN=BCC(C)C=S",
      "reaction_energy": -5,
      "barrier": 26,
      "error": 1
    },
    {
      "product": "C=NBCC(C)C=S",
      "reaction_energy": 3,
      "barrier": 38,
      "error": 1
    },
    {
      "product": "C=NB1SC1C(C)C",
      "reaction_energy": -15,
      "barrier": 39,
      "error": 1
    },
    {
      "product": "C=NB(S)[C@@H]1C[C@H]1C",
      "reaction_energy": -18,
      "barrier": 46,
      "error": 1
    },
    {
      "product": "C[C@@H]1CB2NCS[C@H]21",
      "reaction_energy": -17,
      "barrier": 52,
      "error": 1
    },
    {
      "product": "C=NB(C=S)CCC",
      "reaction_energy": -4,
      "barrier": 65,
      "error": 1
    },
    {
      "product": "[CH-]=N[B+]CC(C)CS",
      "reaction_energy": 50,
      "barrier": 82,
      "error": 2
    }
  ]
}

* * *

{
  "reactant": "O=C(O)O",
  "reactions_kcal_mol": [
    {
      "product": "O.O=C=O",
      "reaction_energy": -3,
      "barrier": 46,
      "error": 1,
      "type": "loss of water"
    }
  ]
}

* * *

{
  "reactant": "C=C1SC12CN2.N/N=C(/O)S",
  "reactions_kcal_mol": [
    {
      "product": "C=C([S-])C1=NC1.[NH3+]/N=C(/O)S",
      "reaction_energy": -12,
      "barrier": 17,
      "error": 1
    },
    {
      "product": "C[C@@]1([C@@](O)(S)N=N)S[C@]12CN2",
      "reaction_energy": -24,
      "barrier": 30,
      "error": 1,
      "type": "addition"
    }
  ]
}